Loss of formaldehyde: 6 computed examples (gas phase, electronic energies; products apart; closed-shell steps only; from a machine-learned potential)

(barrier, reaction energy; eV)
- C=C1N(C)CCCN1CO → C=O.CC1=NCCCN1C: 1.05 ± 0.03, 0.38 ± 0.03
- CCS/C(F)=N/OCO → C=O.CCS/C(F)=[NH+]/[O-]: 1.26 ± 0.03, 1.41 ± 0.03
- CCS/C(F)=N/OCO → C=O.CCS/C(F)=N/O: 2.32 ± 0.03, 0.76 ± 0.03
- C=C(C)N1CCCO1 → C=O.CC1=NCCC1: 2.66 ± 0.09, -1.20 ± 0.02
- C=COC(=S)C(C)CO → C=COC(=S)CC.C=O: 4.00 ± 0.03, 0.90 ± 0.03
- N#CC#CCCO → C=O.CC#CC#N: 4.08 ± 0.02, 0.77 ± 0.02